Computed reactions, easiest found (gas phase, electronic energies; products apart; closed-shell steps only)

C=CCCC(C=C)CCO
1. OCCC1CC=CCCC1; energy change -79 ± 2 kJ/mol, Ea = 201 ± 2 kJ/mol
2. OCCC1=CCCCCC1; energy change -90 ± 2 kJ/mol, Ea = 202 ± 2 kJ/mol
3. C[C@@H]1CC=CC[C@@H]1CCO; energy change -103 ± 2 kJ/mol, Ea = 223 ± 2 kJ/mol
4. C=CCC[C@@H]1CCO[C@@H]1C; energy change -56 ± 2 kJ/mol, Ea = 234 ± 2 kJ/mol
5. C=CCCC(C)C=C.C=O; energy change +69 ± 2 kJ/mol, Ea = 386 ± 2 kJ/mol

* * *

C=C[C@@H](S)C[C@@H](C=C)c1ccco1
1. SC1CCCC=C(c2ccco2)C1; energy change -94 ± 4 kJ/mol, Ea = 196 ± 4 kJ/mol
2. C=C[C@@H](c1ccco1)[C@H]1CC[C@H]1S; energy change +17 ± 4 kJ/mol, Ea = 347 ± 9 kJ/mol

* * *

C=C[C@@H](CCO)C[C@@H](N)C=C
1. C=C[C@@H](CCO)C[C@H]1N[C@@H]1C; energy change +33 ± 3 kJ/mol, Ea = 332 ± 3 kJ/mol
2. C=C[C@@H]1C[C@@H](N)CC[C@H]1CO; energy change -98 ± 3 kJ/mol, Ea = 426 ± 3 kJ/mol
3. C=CC(C)CCO.C=CC=N; energy change +58 ± 3 kJ/mol, Ea = 444 ± 3 kJ/mol